Isomers by computed energy, kJ/mol (electronic energies, gas phase; best shapes found; ±1.8 kJ/mol)

| isomer | energy |
|---|---|
| C=N/N=C(/Br)NOC | 0 |
| C/N=N\C(Br)=N\OC | 37 |
| CON1C(Br)=NN1C | 116 |

| isomer | energy |
|---|---|
| C/C(O)=C(\S)C(F)=S | 0 |
| CC(=O)/C(S)=C(/F)S | 27 |
| C[C@]1(O)S[C@H]1C(F)=S | 41 |
| C/C(O)=C1\SC1(F)S | 118 |

| isomer | energy |
|---|---|
| CC(=O)C(=N)Cl | 0 |
| C=C(O)C(=N)Cl | 21 |
| C[C@]12N[C@@]1(Cl)O2 | 311 |

| isomer | energy |
|---|---|
| NCC1C=CCC1=O | 0 |
| NC/C=C/C=C\C=O | 77 |
| C=C/C=C/C(N)C=O | 83 |
| NCC/C=C\C=C=O | 88 |
| NC[C@H]1C=C[C@@H]2O[C@H]12 | 119 |
| NC[C@H]1C=C[C@H]2O[C@H]21 | 119 |
| NCC=C=C/C=C\O | 157 |

| isomer | energy |
|---|---|
| CC(C=O)/C=C\C=O | 0 |
| CO/C=C\C=C/C=O | 58 |
| COC/C=C\C=C=O | 86 |
| CO[C@H]1C=C[C@@H]1C=O | 125 |
| CO[C@H]1C=C[C@H]2O[C@H]21 | 125 |
| COC=C=C/C=C\O | 143 |
| CO/C=C\C=C=CO | 162 |

| isomer | energy |
|---|---|
| CO/C=C/CC(C)=O | 0 |
| CC(=O)CCC1CO1 | 11 |
| CO[C@H]1C[C@H]1C(C)=O | 38 |
| CO[C]CCC(C)=O | 196 |
| CO[C]C/C=C(/C)O | 229 |
| C=C(O)CC[C]OC | 251 |